Computed reactions and their energies (electronic energies, gas phase; reactants and products apart; closed-shell steps only; from a machine-learned potential, ±0.03 eV)

Reactions of CC(C)CC(C)(O)C/C=C/N

| product | reaction energy (eV) |
|---|---|
| C=CCN.CC(=O)CC(C)C | 0.64 |
| CC(C)C[C@]1(C)CC[C@@H](N)O1 | -0.55 |
| CC(C)C[C@]1(C)C[C@H](CN)O1 | 0.34 |
| CC(=O)C/C=C/N.CC(C)C | 0.37 |

Reactions of C#C/C=C(/C)O.CN1C(=O)C1=S

| product | reaction energy (eV) |
|---|---|
| CN1C(=O)[C@]12SC=C=C[C@@]2(C)O | -0.32 |
| CN1C(=S)[C@]12OC=C=C[C@]2(C)O | 0.48 |